Isomers by computed energy, kJ/mol (gas phase, no zero-point energy; best shapes found; ±3 kJ/mol)

| isomer | energy |
|---|---|
| CC(=O)CCN(C#[NH+])[B-](F)(F)F | 0 |
| CC(=O)CCN(B(F)F)C(=N)F | 35 |
| C=C(C)OC(=N)[N+](=C)[B-](F)(F)F | 61 |

---

| isomer | energy |
|---|---|
| CCOCC(=O)SN | 0 |
| NSC1(O)CCOC1 | 11 |
| CCO/C=C(/O)SN | 94 |